Isomers by computed energy, kcal/mol (electronic energies, gas phase; best shapes found; from a machine-learned potential)

C=C1CCSC1=S  0
C=C1SCCC1=S  5 ± 1
C=C1SC12CCS2  33 ± 1
S=C1CC12CCS2  46 ± 1
C=C([S-])C1=[S+]CC1  49 ± 2

---

NCNCOC(N)=O  0
NCNCONC=O  57 ± 1
NCN1CONC1O  63 ± 1

---

C#CC(Br)(CCC)OC  0
C#CC(CC)(CBr)OC  2 ± 1
CCC1(OC)C/C1=C\Br  6 ± 1

---

C[C@@H]1C[C@H](CN)O[SiH2]1  0
C[C@]1([SiH3])C[C@H](CN)O1  54 ± 1
CC1([SiH3])C[C-](C[NH3+])O1  127 ± 1